Loss of ammonia: 6 computed examples (gas phase, no zero-point energy; products apart; closed-shell steps only; machine-learned potential, ±0.7 kcal/mol)

(barrier, reaction energy; kcal/mol)
- C[C@@]1(Cl)C[C@H](N)[C@H]1C=O → CC1(Cl)CC=C1C=O.N: 55.8, +18.9
- C/C(CCN)=N\C(=N)N → C=C/C(C)=N/C(=N)N.N: 65.0, +15.2
- CC(N)CCC=O → C=CCCC=O.N: 72.0, +16.9
- CC(N)/N=C\C(=C/Cl)CN → C=C/N=C\C(=C/Cl)CN.N: 74.6, +16.4
- C=C(COC)[C@@H](C)[C@@H](C)N → C=CC(C)C(=C)COC.N: 75.1, +16.3
- C=NN(C)/C(=C\C)OC(C)N → C=CO/C(=C/C)N(C)N=C.N: 77.4, +22.5